Computed reactions, easiest found (gas phase, no zero-point energy; reactants and products apart; closed-shell steps only)

Reactions of C=C(C)/C=C/N.C=C1CC1(O)F
→ CC1=C[C@@H](N)[C@@]2(CC1)C[C@@]2(O)F: Ea = 18.7 ± 0.8 kcal/mol; ΔE -54.5 ± 0.8 kcal/mol
→ C=C1CC1(F)OC(C)(C)/C=C/N: Ea = 36.9 ± 0.8 kcal/mol; ΔE -12.1 ± 0.8 kcal/mol

* * *

Reactions of CCC1=C=NC(F)(Cl)CO1
→ C=C(F)Cl.CCC(=O)C#N: Ea = 28.6 ± 0.7 kcal/mol; ΔE -28.8 ± 0.7 kcal/mol
→ CC[C@@]1(C#N)OC[C@@]1(F)Cl: Ea = 30.1 ± 2.1 kcal/mol; ΔE -35.9 ± 0.7 kcal/mol
→ C=O.CCC#C/N=C(/F)Cl: Ea = 39.9 ± 0.7 kcal/mol; ΔE 6.7 ± 0.7 kcal/mol

* * *

Reactions of N#C/N=C\CCl.N=C=C1CC1Cl
→ N#C[C@@]1([C@@H](CCl)N=C=N)C[C@@H]1Cl: Ea = 10.6 ± 0.8 kcal/mol; ΔE -56.1 ± 0.8 kcal/mol
→ ClC[C@@H]1N=C=N/C(=C2/C[C@@H]2Cl)N1: Ea = 14.7 ± 0.8 kcal/mol; ΔE -5.1 ± 0.8 kcal/mol
→ N#C[C@@]1(/N=C/N=C\CCl)C[C@@H]1Cl: Ea = 28.8 ± 0.9 kcal/mol; ΔE -43.0 ± 0.8 kcal/mol
→ N#CN1[C@@H](CCl)N=C[C@@]12C[C@@H]2Cl: Ea = 55.9 ± 0.8 kcal/mol; ΔE -51.3 ± 0.8 kcal/mol

* * *

Reactions of CCCOC(CC)CC
→ C/C=C\CC.CCCO: Ea = 69.9 ± 0.4 kcal/mol; ΔE 18.0 ± 0.4 kcal/mol
→ C=CC.CCC(O)CC: Ea = 71.9 ± 0.4 kcal/mol; ΔE 15.5 ± 0.4 kcal/mol
→ C=C.CCCOCCC: Ea = 88.6 ± 2.0 kcal/mol; ΔE 27.7 ± 0.4 kcal/mol
→ C=C.CCC(CC)OC: Ea = 90.7 ± 0.4 kcal/mol; ΔE 28.6 ± 0.4 kcal/mol
→ CCC(CC)CCCO: Ea = 109.5 ± 2.0 kcal/mol; ΔE -3.4 ± 0.4 kcal/mol